Lowest calculated barriers found (gas phase, no zero-point energy; products apart; closed-shell steps only; machine-learned potential, ±0.6 kcal/mol)

reaction, barrier, reaction energy (kcal/mol)
CCCOC(C)(O)F>>CCCOC(C)=O.F  30  -2
CCCOC(C)(O)F>>CC(=O)F.CCCO  42  8
CCCOC(C)(O)F>>C=CC.CC(O)(O)F  70  14
CCCOC(C)(O)F>>C=C(F)OCCC.O  74  28
CCCOC(C)(O)F>>C=C(O)F.CCCO  78  33
CCCOC(C)(O)F>>CC(C)OC(C)(O)F  86  -3
CNCOC(CF)PC>>C/P=C\CF.CNCO  54  15
CNCOC(CF)PC>>C/P=C/CF.CNCO  56  14
CNCOC(CF)PC>>CNCOC1CP1C.F  69  8
CNCOC(CF)PC>>CNCOC(F)CPC  70  -12
CNCOC(CF)PC>>CNCOCC(F)PC  74  1
CNCOC(CF)PC>>CF.CNCO/C=P\C  100  21
[BH3-]C(C=C)/C=[O+]\c1ccccc1>>B.C#CC=C.O=C1C=CC=CC1  74  57
CCCOC=C=CS>>CCCO/C=C/C=S  45  -23
CCCOC=C=CS>>C#CC=S.CCCO  46  19
CCCOC=C=CS>>C=CC.O=C/C=C/S  48  -9
CCCOC=C=CS>>C#CCS.CCC=O  52  9
CCCOC=C=CS>>CCC/C(C=O)=C\S  64  -37